Computed reactions and their energies (gas phase, no zero-point energy; products apart; machine-learned potential, ±0.6 kcal/mol)

CC[PH:1][C:2](C)(CC)[Cl:3]>>CC[PH:1](=[C:2](C)CC)[Cl:3]
broken C2–Cl3; formed P1–Cl3
ΔE = 11.4 kcal/mol

CCP[C:1](CC)([CH3:2])[Cl:3]>>CCP[C:1](CC)=[CH2:2].[ClH:3]
broken C1–Cl3, C2–H4; formed Cl3–H4
ΔE = 19.8 kcal/mol

CCP[C:1](C)([Cl:2])[CH2:3]C>>CCP/[C:1](C)=[CH:3]/C.[ClH:2]
broken C1–Cl2, C3–H4; formed Cl2–H4
ΔE = 17.7 kcal/mol

CCC(C)(Cl)[PH:3][CH2:2][CH3:1]>>CCC(C)(Cl)[P:3]=[CH2:2].[CH4:1]
broken C1–C2, P3–H4; formed C1–H4
ΔE = 21.7 kcal/mol

CC[CH:1](CO)[CH2:2][CH2:3]N=[NH:4]>>CC[C:1](CO)=[CH2:2].N(=[CH2:3])[NH2:4]
broken C1–H5, C2–C3; formed N4–H5
ΔE = 19.4 kcal/mol

CCC(CO)C[CH2:1]N=[NH:2]>>CCC(CO)C/[CH:1]=N/[NH2:2]
broken C1–H3; formed N2–H3
ΔE = -5.8 kcal/mol

CCC(CO)C[CH2:1]N=[NH:2]>>CCC(CO)C/[CH:1]=N\[NH2:2]
broken C1–H3; formed N2–H3
ΔE = -7.7 kcal/mol

CC[CH:1](CCN=N)[CH2:2][OH:3]>>CC[C:1](CCN=N)=[CH2:2].[OH2:3]
broken C1–H4, C2–O3; formed O3–H4
ΔE = 8.9 kcal/mol